Loss of formaldehyde, calculated (electronic energies, gas phase; closed-shell steps only; ±0.6 kcal/mol)

(barrier; kcal/mol)
OCN1C=CNC=C1>>C1=CNC=CN1.C=O  40.1
OCON(CP)CBr>>C=O.ON(CP)CBr  52.9
COC(=C=C(C)O)C=C=O>>C=O.CC(O)=C=C=CC=O  61.9
CC#CC(=S)CCO>>C=O.CC#CC(C)=S  91.9
COC(=O)N1C=CNC=C1>>C=O.O[C]N1C=CNC=C1  95.6